Easiest reactions found, calculated (gas phase, electronic energies; reactants and products apart; closed-shell steps only)

Reactions of C=NC#CS/C=C/NO
* C=NC#CSC/C=N/O, ΔE = -55 ± 3 kJ/mol; Ea = 227 ± 3 kJ/mol
* C#CNO.C=NC=C=S, ΔE = 132 ± 3 kJ/mol; Ea = 254 ± 3 kJ/mol
* C=NC#CSC=C=N.O, ΔE = -73 ± 3 kJ/mol; Ea = 308 ± 3 kJ/mol


Reactions of CN1C=CN1.S=NC[C-]1C2O[S+]12
* CN1C=CN1SNC[C-]1C2O[S+]12, ΔE = -154 ± 9 kJ/mol; Ea = 85 ± 9 kJ/mol


Reactions of Nc1ccccn1
* N=c1cccc[nH]1, ΔE = 56 ± 2 kJ/mol; Ea = 206 ± 2 kJ/mol
* N=C1CC=CC=N1, ΔE = 122 ± 2 kJ/mol; Ea = 332 ± 2 kJ/mol
* NC1=C=CC=CN1, ΔE = 236 ± 2 kJ/mol; Ea = 490 ± 2 kJ/mol


Reactions of C=CN(CS)C(=C)C(C)N
* C=C(C(C)N)/[N+](=C/C)C[S-], ΔE = 68 ± 3 kJ/mol; Ea = 106 ± 3 kJ/mol
* C=C/[N+](C[S-])=C(\C)C(C)N, ΔE = 70 ± 3 kJ/mol; Ea = 163 ± 3 kJ/mol
* C=C[NH+](C[S-])C(=C)C(C)N, ΔE = 132 ± 3 kJ/mol; Ea = 163 ± 3 kJ/mol
* C#CC(C)N.C/C=N\CS, ΔE = 145 ± 3 kJ/mol; Ea = 318 ± 3 kJ/mol
* C=CC(=C)N(C=C)CS.N, ΔE = 57 ± 3 kJ/mol; Ea = 320 ± 3 kJ/mol
* C=CN(C=C)CS.CC=N, ΔE = 71 ± 3 kJ/mol; Ea = 432 ± 3 kJ/mol
* CC(N)C1=CCCN1CS, ΔE = -70 ± 3 kJ/mol; Ea = 485 ± 3 kJ/mol


Reactions of C1=C(c2ccccc2)CC1.CS
* CSC1C=CC=CC1=C1CCC1, ΔE = 30 ± 4 kJ/mol; Ea = 164 ± 9 kJ/mol
* CSC1(c2ccccc2)CCC1, ΔE = -101 ± 4 kJ/mol; Ea = 170 ± 9 kJ/mol
* CS[C@H]1CC[C@@H]1c1ccccc1, ΔE = -99 ± 4 kJ/mol; Ea = 197 ± 4 kJ/mol


Reactions of CCc1cccnc1OOC
* C=O.CCC1C=CC=NC1=O, ΔE = -108 ± 3 kJ/mol; Ea = 95 ± 3 kJ/mol